Lowest calculated barriers found (gas phase, electronic energies; reactants and products apart; closed-shell steps only; from a machine-learned potential, ±3 kJ/mol)

reactant: C#N.CC(=O)CCOC(C)=O
product: CC(=O)OC/C=C(/C)OC=N
barrier: 166 kJ/mol
reaction energy: 13 kJ/mol

reactant: C#N.CC(=O)CCOC(C)=O
product: C=C(CCOC(C)=O)OC=N
barrier: 172 kJ/mol
reaction energy: 24 kJ/mol

reactant: C#N.CC(=O)CCOC(C)=O
product: C=C(OC=N)OCCC(C)=O
barrier: 200 kJ/mol
reaction energy: 95 kJ/mol

reactant: C#N.CC(=O)CCOC(C)=O
product: CC(=O)CCOC(C)(O)C#N
barrier: 213 kJ/mol
reaction energy: 12 kJ/mol

reactant: C#N.CC(=O)CCOC(C)=O
product: CC(=O)CC(C=N)OC(C)=O
barrier: 394 kJ/mol
reaction energy: -40 kJ/mol

reactant: CCC=C=NCOC
product: C=N/C=C\CC.C=O
barrier: 188 kJ/mol
reaction energy: 19 kJ/mol

reactant: CCC=C=NCOC
product: C=N/C=C/CC.C=O
barrier: 190 kJ/mol
reaction energy: 18 kJ/mol

reactant: CCC=C=NCOC
product: CCC(C#N)COC
barrier: 197 kJ/mol
reaction energy: -125 kJ/mol

reactant: CCC=C=NCOC
product: C#CNCOC.C=C
barrier: 274 kJ/mol
reaction energy: 163 kJ/mol

reactant: CCC=C=NCOC
product: C=NC#CCC.CO
barrier: 274 kJ/mol
reaction energy: 113 kJ/mol

reactant: CCC=C=NCOC
product: COC[NH+]1[C-]=CCC1
barrier: 280 kJ/mol
reaction energy: 161 kJ/mol

reactant: C=CC(=C)OC.COC(=O)CCC(=O)O
product: COC(=O)CCC1(O)CC=C(OC)CO1
barrier: 192 kJ/mol
reaction energy: -34 kJ/mol

reactant: C#CCC(=O)OC.NO
product: C=C(CC(=O)OC)ON
barrier: 199 kJ/mol
reaction energy: -141 kJ/mol

reactant: C/N=C(/C)C#N.CN(C)C=S
product: C=NC(C)(C#N)SCN(C)C
barrier: 157 kJ/mol
reaction energy: 10 kJ/mol

reactant: C/N=C(/C)C#N.CN(C)C=S
product: CC1=C=NC(N(C)C)SN1C
barrier: 229 kJ/mol
reaction energy: 176 kJ/mol

reactant: CN(C)COC(=O)CCF
product: C=CC(=O)OCN(C)C.F
barrier: 260 kJ/mol
reaction energy: 49 kJ/mol

reactant: CN(C)COC(=O)CCF
product: CN(C)CO/C(O)=C/CF
barrier: 312 kJ/mol
reaction energy: 111 kJ/mol

reactant: CN(C)COC(=O)CCF
product: CN(C)CO.O=C=CCF
barrier: 330 kJ/mol
reaction energy: 168 kJ/mol

reactant: CN(C)COC(=O)CCF
product: C=NC.COC(=O)CCF
barrier: 360 kJ/mol
reaction energy: 81 kJ/mol

reactant: CN(C)COC(=O)CCF
product: CN1COC(O)(CCF)C1
barrier: 385 kJ/mol
reaction energy: 26 kJ/mol

reactant: CN(C)COC(=O)CCF
product: C=CF.CN(C)CO[C]O
barrier: 400 kJ/mol
reaction energy: 301 kJ/mol

reactant: CN(C)COC(=O)CCF
product: CN(C)C=O.O[C]CCF
barrier: 433 kJ/mol
reaction energy: 282 kJ/mol